Computed reactions, easiest found (gas phase, electronic energies; reactants and products apart; closed-shell steps only; machine-learned potential)

product, reaction energy, barrier (kcal/mol)

Start: C[C@]1(N=S)C[C@@H](N)N1O
C[C@]1(N=[SH+])C[C@@H](N)N1[O-]	+10.0 ± 2.1	20.2 ± 2.1
CC(CC=N)(N=S)NO	-0.6 ± 2.1	51.5 ± 2.1


Start: CC(F)(CN)CCN
C/C(=C/N)CCN.F	+11.8 ± 0.6	57.0 ± 0.6
C=C(CN)CCN.F	+18.2 ± 0.6	57.9 ± 0.6
C/C(F)=C\CN.[CH2-][NH3+]	+92.2 ± 0.6	88.8 ± 0.6
C/C(F)=C/CN.[CH2-][NH3+]	+91.1 ± 0.6	92.9 ± 0.6
C=N.CC(C)(F)CN	+20.1 ± 0.6	104.4 ± 0.6
C=N.CC(F)CCN	+24.3 ± 0.6	107.1 ± 0.6


Start: C=N[C@H]1CS[C@H](C)N1C
C/N=C\CS/C(C)=N/C	+5.8 ± 0.6	40.2 ± 0.7
C=NC(C)SC/C=N\C	+14.6 ± 0.6	54.4 ± 0.7


Start: CO/C(C)=C/C(C)P
C/C=C\C(C)(P)OC	+9.8 ± 0.6	55.2 ± 0.6
CO[C@H](C)[C@@H]1P[C@H]1C	-0.1 ± 0.6	64.5 ± 0.6
CO[C@H](C)[C@@H]1P[C@@H]1C	+1.9 ± 0.6	66.3 ± 0.6
CC#CC(C)P.CO	+31.3 ± 0.6	80.3 ± 0.6
C=C=CC(C)P.CO	+34.1 ± 0.6	83.0 ± 0.6


Start: CNO[C@H](SC)[C@@H](C)CN
C=N.CS[C@@H](O)[C@@H](C)CN	-19.4 ± 0.7	58.8 ± 0.7


Start: ClC1NC=CO1.O=C=NC(O)Cl
O=C(/N=C(/O)Cl)[C@H]1CO[C@@H](Cl)N1	-20.6 ± 0.8	35.8 ± 0.9
O=C(N[C@H](O)Cl)[C@H]1C=N[C@H](Cl)O1	-26.6 ± 0.9	36.9 ± 0.8